Loss of hydrogen bromide, calculated barrier (electronic energies, gas phase; closed-shell steps only; from a machine-learned potential)

(barrier; kJ/mol)
CC(Br)COCN | Br.C=CCOCN | 235 ± 2
N#CC[C@](Cl)(Br)[C@H]1CN1 | Br.N#C/C=C(/Cl)C1CN1 | 214 ± 3
CC#CCCBr | Br.C=C=C1CC1 | 286 ± 2
BrCCC1CC1 | Br.C=CC1CC1 | 240 ± 2
FC(F)(F)OCCBr | Br.C=COC(F)(F)F | 273 ± 2
N#CC[C@](Cl)(Br)[C@H]1CN1 | Br.N#CC/C(Cl)=C1/CN1 | 253 ± 9
C=C(C)ONC(O)Br | Br.C=C(C)ONC=O | 56 ± 2
BCONCBr | BCON=C.Br | 118 ± 2
CC(C)[C@H](C)[C@@](C)(F)Br | Br.C=C(F)C(C)C(C)C | 188 ± 3
CC(Cl)(Br)CCN | Br.C/C(Cl)=C\CN | 201 ± 2